Computed reactions, easiest found (gas phase, no zero-point energy; relative to the pair in contact; products in contact; machine-learned potential)

From C=[N+]([O-])[O-].CCc1ccco1

| product | reaction energy (kcal/mol) | barrier (kcal/mol) | kind |
|---|---|---|---|
| CCC(=O)C(/C=C\[O-])CN=O | -21.1 ± 0.8 | 42.2 ± 0.9 |  |
| C=[N+]([O-])O/C=C/C=C(\[O-])CC | +19.4 ± 0.8 | 48.1 ± 0.8 |  |
| C=[N+]([O-])O/C(=C/C=C\[O-])CC | +17.6 ± 0.8 | 57.1 ± 0.8 |  |
| CCC[N+](=O)[O-].[c-]1ccco1 | +30.6 ± 0.8 | 70.4 ± 0.8 | substitution at carbon |


From CC(=O)[O-].COS(=O)(=O)OC

| product | reaction energy (kcal/mol) | barrier (kcal/mol) | kind |
|---|---|---|---|
| COC(C)=O.COS(=O)(=O)[O-] | -26.8 ± 0.8 | 9.4 ± 0.8 | substitution at carbon |
| C=O.CC(=O)O.COS(=O)[O-] | -4.3 ± 0.8 | 52.1 ± 0.8 | loss of formaldehyde |


From CC(=O)[O-].COS(=O)(=O)OCOc1ccccc1

| product | reaction energy (kcal/mol) | barrier (kcal/mol) | kind |
|---|---|---|---|
| CC(=O)OCOc1ccccc1.COS(=O)(=O)[O-] | -28.0 ± 1.3 | 11.0 ± 1.3 | substitution at carbon |


From COS(=O)(=O)OCC(=O)O.[N-]=[N+]=[N-]

| product | reaction energy (kcal/mol) | barrier (kcal/mol) | kind |
|---|---|---|---|
| CN=[N+]=[N-].O=C(O)COS(=O)(=O)[O-] | -31.9 ± 0.9 | 7.8 ± 0.9 | substitution at carbon |
| C=O.O=C(O)COS(=O)[O-].[N-]=[N+]=N | -13.3 ± 1.0 | 59.6 ± 0.9 | loss of formaldehyde |


From COS(=O)(=O)OCC1CO1.[BH4-]

| product | reaction energy (kcal/mol) | barrier (kcal/mol) | kind |
|---|---|---|---|
| B.C.O=S(=O)([O-])OCC1CO1 | -24.2 ± 0.8 | 16.3 ± 0.8 | loss of methane |
| B.COS(=O)(=O)OCC(C)[O-] | +1.3 ± 0.8 | 19.5 ± 0.8 |  |
| COS(=O)(=O)[O-].[BH3-][OH+]CC=C | -50.4 ± 0.8 | 54.0 ± 0.8 |  |


From COS(=O)(=O)OCCC#N.[Br-]

| product | reaction energy (kcal/mol) | barrier (kcal/mol) | kind |
|---|---|---|---|
| COS(=O)(=O)[O-].N#CCCBr | -6.9 ± 0.8 | 19.0 ± 0.8 | substitution at carbon |
| C=CC#N.COS(=O)(=O)O.[Br-] | +1.5 ± 0.8 | 39.0 ± 0.8 |  |
| COS(=O)(=O)OCCBr.[C-]#N | +40.5 ± 0.9 | 60.4 ± 0.8 | substitution at carbon |
| COS(=O)(=O)Br.N#CCC[O-] | +57.4 ± 0.9 | 78.3 ± 0.8 | substitution at sulfur |
| CO[SH](=O)=O.N#CCC=O.[Br-] | +12.9 ± 0.8 | 81.0 ± 1.0 |  |


From CCOS(=O)(=O)OC.[Br-]

| product | reaction energy (kcal/mol) | barrier (kcal/mol) | kind |
|---|---|---|---|
| CBr.CCOS(=O)(=O)[O-] | -11.1 ± 0.6 | 10.2 ± 0.7 | substitution at carbon |
| C=O.CCOS(=O)O.[Br-] | +9.4 ± 0.7 | 70.2 ± 0.8 | loss of formaldehyde |


From COS(=O)(=O)OC.[Cl-]

| product | reaction energy (kcal/mol) | barrier (kcal/mol) | kind |
|---|---|---|---|
| CCl.COS(=O)(=O)[O-] | -17.3 ± 0.6 | 8.0 ± 0.6 | substitution at carbon |
| COCl.COS(=O)[O-] | +54.4 ± 0.6 | 66.5 ± 0.6 | substitution at oxygen |